Loss of ketene, calculated (electronic energies, gas phase; products apart; closed-shell steps only)

(barrier, reaction energy; kcal/mol)
C#COC(Cl)(Cl)NC → C=C=O.CN=C(Cl)Cl: 16.6 ± 0.6, -24.4 ± 0.6
C=C(O)[C@H]1C[C@@H](CO)C1 → C=C=O.OCC1CCC1: 90.1 ± 0.4, 19.2 ± 0.4
C=C(O)/C(C)=C\O → C/C=C\O.C=C=O: 77.5 ± 0.4, 23.8 ± 0.3
C=C(O)C(C)(C)CC=N → C=C=O.CC(C)CC=N: 94.2 ± 0.6, 16.9 ± 0.6
C#CON1CSN(C)C1 → C=C=O.CN1CN=CS1: 13.8 ± 0.7, -58.5 ± 0.7
CCB(N)CC=O → C=C=O.CCBN: 57.7 ± 0.5, 33.5 ± 0.5
C#CON1CSN(C)C1 → C=C=O.CN1C=NCS1: 13.0 ± 0.7, -63.0 ± 0.7
C=C(C)C(C)(C)OC(C)=O → C=C(C)C(C)(C)O.C=C=O: 77.6 ± 0.4, 39.1 ± 0.4